Calculated reaction energies (gas phase, electronic energies; products apart; closed-shell steps only; ±0.7 kcal/mol)

# O=C(Cl)C1=NCCB1
  ClC12C#[N+]CC[BH-]1O2   ΔE 27 kcal/mol
  B/C(=N\C=C)C(=O)Cl   ΔE 28 kcal/mol
  B=CC/N=C/C(=O)Cl   ΔE 45 kcal/mol
  O/C(Cl)=C1\BCC=N1   ΔE 6 kcal/mol
# CC1C=C(Cl)C1
  C=C(Cl)/C=C/C   ΔE -10 kcal/mol
  C=C(Cl)/C=C\C   ΔE -6 kcal/mol
  C[C@H]1[C@@H]2[C@H](Cl)[C@@H]12   ΔE 20 kcal/mol
  Cl[C@@H]1C[C@H]2C[C@H]21   ΔE 7 kcal/mol
  CC1C=C1CCl   ΔE 26 kcal/mol
  C.ClC1=CC=C1   ΔE 59 kcal/mol
# CCCNC=C=CN=S
  CCCNC#C/C=N\S   ΔE -15 kcal/mol
  CCCN/C=C1/C2N=S12   ΔE -32 kcal/mol
  CCCNc1ccns1   ΔE -69 kcal/mol
  CCC[N-]C=C=CN=[SH+]   ΔE 32 kcal/mol
# C=C1OCCC(C)(C)C1(C)F
  C=CC(C)(C)C(C)(F)C(C)=O   ΔE -1 kcal/mol
  C=C(C)CCO/C(C)=C(\C)F   ΔE 23 kcal/mol
  C=C(C)CCO/C(C)=C(/C)F   ΔE 24 kcal/mol
  CC1=C(CF)OCCC1(C)C   ΔE 2 kcal/mol
  C=CC(C)(C)C(C)(F)C(=C)O   ΔE 12 kcal/mol
  CC1(C)CCCC(=O)C1(C)F   ΔE -21 kcal/mol
  C=CC(C)(F)C(C)(C)CC=O   ΔE 6 kcal/mol